Easiest reactions found, calculated (electronic energies, gas phase; reactants and products apart; closed-shell steps only; machine-learned potential, ±0.6 kcal/mol)

# C[BH2-][O+]1CC1C(F)F
1. CBOC(C)C(F)F; Ea = 40 kcal/mol   energy change -71 kcal/mol
2. CBOCCC(F)F; Ea = 44 kcal/mol   energy change -69 kcal/mol
3. C=CC(F)F.CBO; Ea = 48 kcal/mol   energy change -53 kcal/mol
4. BOC(CC)C(F)F; Ea = 51 kcal/mol   energy change -58 kcal/mol
5. CBC1(C(F)F)CO1.[H][H]; Ea = 59 kcal/mol   energy change +13 kcal/mol  (loss of hydrogen)
6. C[BH2-][OH+]CC=C(F)F; Ea = 67 kcal/mol   energy change -8 kcal/mol

# CCC1(O)CCCN1N
1. CCC(=O)CCCNN; Ea = 75 kcal/mol   energy change +8 kcal/mol
2. CCCN(N)C(=O)CC; Ea = 78 kcal/mol   energy change -7 kcal/mol
3. CC.NN1CCCC1=O; Ea = 89 kcal/mol   energy change -3 kcal/mol  (loss of ethane)

# C/N=N/C=O.FCC#CBr
1. C/N=N/C(O)C(Br)=C=CF; Ea = 27 kcal/mol   energy change -24 kcal/mol  (addition)
2. C=NN(C=O)/C(=C/Br)CF; Ea = 30 kcal/mol   energy change -53 kcal/mol  (addition)
3. C=NN(C=O)/C(Br)=C/CF; Ea = 31 kcal/mol   energy change -55 kcal/mol  (addition)
4. C=C=C(Br)OC(F)/N=N/C; Ea = 47 kcal/mol   energy change -17 kcal/mol

# C/C([BH2-]Br)=[O+]\CCF
1. BC(=C)OCCF.Br; Ea = 33 kcal/mol   energy change +25 kcal/mol  (loss of hydrogen bromide)

# C=C(C(C)C)C(C)(Cl)CCl
1. C/C(CCl)=C(\CCl)C(C)C; Ea = 52 kcal/mol   energy change 0 kcal/mol  ([1,3] shift of a group)
2. C=C(/C(C)=C/Cl)C(C)C.Cl; Ea = 54 kcal/mol   energy change +16 kcal/mol  (loss of hydrogen chloride)

# C#CC(O)/C=N\C(=O)Cl
1. C#CC1C=NC(=O)O1.Cl; Ea = 26 kcal/mol   energy change -6 kcal/mol  (loss of hydrogen chloride)
2. C#C/C(O)=C/N=C(\O)Cl; Ea = 38 kcal/mol   energy change +1 kcal/mol  ([1,5] hydrogen shift)
3. C#C[C@@H]1C=N[C@](O)(Cl)O1; Ea = 40 kcal/mol   energy change -1 kcal/mol